Calculated relative energies of isomers, kcal/mol (gas phase, no zero-point energy; best shapes found; from a machine-learned potential, ±0.7 kcal/mol)

| isomer | energy |
|---|---|
| C[C@]12NC[C@H](CC1=O)[C@@H]2O | 0.0 |
| C[C@@H]1C(=O)C[C@@H](C=N)[C@@H]1O | 2.1 |
| C=C1C(=O)C[C@@H](CN)[C@@H]1O | 6.3 |
| C/C(=C/O)C(=O)C/C=C/N | 10.6 |
| C=C(C=O)C(=O)CCCN | 18.1 |
| C=C=C(O)CC(C=O)CN | 44.4 |

---

| isomer | energy |
|---|---|
| O=C[C@H]1C[C@H](Br)[C@@](O)(Cl)C1 | 0.0 |
| C[C@@H](C=O)C[C@H](Br)C(=O)Cl | 3.1 |
| CC1=CO[C@@](O)(Cl)[C@@H](Br)C1 | 6.3 |
| C[C@@H]1CC(Br)=C(Cl)O[C@H]1O | 11.6 |
| CC(C=O)C/C(Br)=C(\O)Cl | 17.3 |
| CC(C=O)C/C(Br)=C(/O)Cl | 19.3 |